Lowest calculated barriers found (gas phase, electronic energies; products apart; machine-learned potential)

**CC(C)(N)C#CP**
1. CC(C)([NH3+])C#C[PH-]; ΔE = 1.73 ± 0.02 eV, activation energy 2.06 ± 0.02 eV  ([1,5] hydrogen shift)
2. CC(C)(N)C1=CP1; ΔE = 0.11 ± 0.02 eV, activation energy 2.34 ± 0.09 eV
3. CC1(C)[C-]=C(P)[NH2+]1; ΔE = 2.40 ± 0.02 eV, activation energy 2.54 ± 0.02 eV  (ring closure (ring of 4))
4. C/C(N)=C(\C)C#[PH2]; ΔE = 1.09 ± 0.02 eV, activation energy 2.91 ± 0.02 eV  ([1,2] shift of a group)
5. C#CP.CC(C)=N; ΔE = 0.86 ± 0.02 eV, activation energy 2.93 ± 0.02 eV
6. C=C(C)C#CP.N; ΔE = 0.62 ± 0.02 eV, activation energy 3.17 ± 0.02 eV  (loss of ammonia)
7. CC1(C)N/C1=C/P; ΔE = 0.37 ± 0.02 eV, activation energy 3.86 ± 0.02 eV

**C/N=N\C(C)=C(\C)C=N**
1. CN/N=C(/C)C(C)=C=N; ΔE = -0.06 ± 0.03 eV, activation energy 1.44 ± 0.03 eV  ([1,5] hydrogen shift)
2. C=C(/N=N\C)/C(C)=C/N; ΔE = 0.08 ± 0.03 eV, activation energy 3.68 ± 0.03 eV  ([1,5] hydrogen shift)